Easiest reactions found, calculated (gas phase, electronic energies; reactants and products apart; closed-shell steps only)

Reactions of C1NC2=C1N=NN2.C=C=C1OC=NC1=C

| product | barrier (kcal/mol) | reaction energy (kcal/mol) |
|---|---|---|
| C=C1c2ocnc2C[C@@]23CN[C@@]12NN=N3 | 12.7 ± 1.1 | -86.5 ± 1.1 |

Reactions of CCOC1CCCN1

| product | barrier (kcal/mol) | reaction energy (kcal/mol) |
|---|---|---|
| C1=NCCC1.CCO | 53.9 ± 0.6 | +12.6 ± 0.6 |
| C1=CNCC1.CCO | 56.6 ± 0.6 | +19.1 ± 0.6 |
| C=C.OC1CCCN1 | 71.8 ± 0.6 | +17.7 ± 0.6 |
| CCOC1[CH-]CC[NH2+]1 | 80.9 ± 0.6 | +71.6 ± 0.6 |
| C=NC(CC)OCC | 104.8 ± 0.6 | +12.8 ± 0.6 |
| CCC/N=C/OCC | 108.8 ± 0.6 | +2.2 ± 0.6 |

Reactions of FC1(S)CC1=S

| product | barrier (kcal/mol) | reaction energy (kcal/mol) |
|---|---|---|
| C=C(S)C(F)=S | 18.4 ± 0.4 | -28.9 ± 0.4 |
| C=C1SC1(F)S | 21.8 ± 0.4 | -10.1 ± 0.4 |
| F[C@@]12C[C@]1(S)S2 | 42.7 ± 0.5 | +10.6 ± 0.4 |
| C=C(F)C(=S)S | 48.5 ± 0.4 | -28.2 ± 0.4 |
| F.S=C1CC1=S | 53.8 ± 0.4 | +15.6 ± 2.0 |
| F.S=C1C=C1S | 60.0 ± 0.4 | +5.2 ± 0.4 |

Reactions of CC(O)CCBr

| product | barrier (kcal/mol) | reaction energy (kcal/mol) |
|---|---|---|
| Br.C=CC(C)O | 56.8 ± 0.5 | +22.3 ± 0.5 |
| C[C@H](Br)[C@@H](C)O | 62.3 ± 0.4 | -2.4 ± 0.4 |
| C=CCCBr.O | 69.3 ± 0.4 | +16.3 ± 0.4 |
| C/C=C/CBr.O | 69.6 ± 0.4 | +13.9 ± 0.4 |
| CC(=O)CCBr.[H][H] | 87.7 ± 0.4 | +21.6 ± 0.4 |
| CC=O.CCBr | 91.7 ± 0.5 | +14.2 ± 0.4 |